Isomers, calculated energies in kcal/mol (gas phase, electronic energies; best shapes found; machine-learned potential, ±0.6 kcal/mol)

isomer,energy
COC(=O)[C@@H](O)[C@H](O)C=O,0.0
CO[C@@]1(O)OC=C(O)[C@@H]1O,20.0
CO[C@]1(O)O[C@H](C=O)[C@@H]1O,26.9

---

isomer,energy
CC1(O)CCNNS1,0.0
CC(O)(S)CCN=N,6.1
CC(=O)CCNNS,8.4
C=NNSC(C)(C)O,9.7

---

isomer,energy
CC1CCOC12CC2,0.0
C=C(C)/C(=C\C)OC,5.9
C=C(C)C1(OC)CC1,15.9

---

isomer,energy
C[C@@H]1C[C@@](N)(O)CNS1,0.0
CC(=S)CC(N)(O)CN,5.4
C=C(S)CC(N)(O)CN,11.1
C[C@@]1([S-])C[C@](N)(O)C[NH2+]1,11.2